Addition, calculated (electronic energies, gas phase; relative to separate molecules; closed-shell steps only)

(barrier, reaction energy; eV)
- CC(=N)C1CS1.Cl/C=C/C1CN1 → C=C(N[C@@H](CCl)[C@@H]1CN1)[C@@H]1CS1: 1.75 ± 0.04, -0.88 ± 0.04
- CC(N)N=O.S=c1ocno1 → C[C@@H](N=O)N[C@@]1(S)OC=NO1: 1.20 ± 0.03, -0.15 ± 0.03
- O=C=C1CC1.PN1C=CCC1 → O=CC1(PN2C=CCC2)CC1: 1.15 ± 0.03, -1.83 ± 0.03
- C=C1CC(F)O1.O=C=CC(F)=S → O=C=C[C@@](F)(S)CC1=C[C@H](F)O1: 1.38 ± 0.04, -0.06 ± 0.04
- C#CCCNO.N#COCS → C=C(CCNO)SCOC#N: 2.52 ± 0.03, -1.58 ± 0.03
- NP1CCCC1.SC1CN=C1Cl → NP1CC[C@@H]([C@]2(Cl)NC[C@H]2S)C1: 3.71 ± 0.04, -1.05 ± 0.04
- N#CC(=O)CS.NN1C=CC1O → N#C[C@@](O)(CS)[C@H]1C=C(O)N1N: 1.30 ± 0.04, -1.08 ± 0.04
- C=C1CC(F)O1.O=C=CC(F)=S → O=C(CC(F)=S)CC1=CC(F)O1: 1.58 ± 0.04, -0.48 ± 0.04
- C1=CCSCC1.OC1(F)C=NC1 → F[C@@]1(O[C@H]2CCCSC2)C=NC1: 2.30 ± 0.04, -0.71 ± 0.04
- C=C(N)C(=O)O.CC1=C(S)SC1 → CC1=CS[C@@]1(S)[C@](C)(N)C(=O)O: 1.42 ± 0.04, -0.79 ± 0.04
- CC(S)(Cl)CO.CC1(F)C=N1 → C[C@@](Cl)(CO)S[C@@H]1N[C@@]1(C)F: 1.61 ± 0.03, -1.19 ± 0.03
- C/C(F)=C\O.C=C1C=CN1 → C=C1C[C@@H]([C@@](C)(F)C=O)N1: 0.75 ± 0.03, -1.97 ± 0.03
- C=C(N)C(=O)O.CC1=C(S)SC1 → C[C@@H]1CS[C@@]1(S)CC(=N)C(=O)O: 1.75 ± 0.04, -0.95 ± 0.04
- C/N=C1/OC1Cl.CC1=C(O)CC1 → CN[C@@]1([C@@]2(C)CCC2=O)O[C@H]1Cl: 0.85 ± 0.04, -1.98 ± 0.04
- C=CF.CN(F)C(N)=O → CN(F)C(=O)NCCF: 3.24 ± 0.03, -0.87 ± 0.03
- CCC(=O)C=O.SNC1=CCC1 → CCC(=O)[C@@H](O)[C@@]1(NS)C=CC1: 1.28 ± 0.04, -0.72 ± 0.04
- C=C1CC1N=S.SC1=C(Br)OC1 → C=C1C[C@@H]1NS[C@@]1(Br)OC=C1S: 0.83 ± 0.09, -1.46 ± 0.09
- C=CSCBr.OC1NNC1=S → CC(SCBr)SC1=C(O)NN1: 1.47 ± 0.03, -0.62 ± 0.03
- N=C/C(O)=C\S.N[C@@]1(F)O[C@H]1Cl → N=C[C@](O)(CS)N[C@@]1(F)O[C@H]1Cl: 2.68 ± 0.04, -0.65 ± 0.04
- C=CC(=N)CO.N#CC1=C(S)C1 → N#CC1(CCC(=N)CO)CC1=S: 1.17 ± 0.04, -1.57 ± 0.04
- CCCC(=S)S.O/C=C(/F)S → CCCC(=S)SC(F)(S)CO: 1.32 ± 0.04, -0.79 ± 0.03
- CC1(N)CSC1.CNNC#CN → CNNC([C]N)NC1(C)CSC1: 1.98 ± 0.04, -0.22 ± 0.04
- C=CC(=N)CS.SC1=NCCS1 → CC(C(=N)CS)N1CCSC1=S: 1.05 ± 0.04, -1.42 ± 0.04
- C#C/C(S)=C/O.C[C@@]1(F)C[C@H]1N → C=C=C(S)[C@@H](O)[C@H]1[C@@H](N)[C@]1(C)F: 2.69 ± 0.04, -0.85 ± 0.04
- N/C=C1/CCS1.NC(F)CS → NC[C@@]1(SC[C@H](N)F)CCS1: 1.69 ± 0.04, -0.78 ± 0.03